Lowest calculated barriers found (gas phase, no zero-point energy; reactants and products apart; closed-shell steps only)

**C/N=C/C1=CC1.O=NSC1CN1**
  C/N=C/[C@H]1C[C@@H]1N1C[C@H]1SN=O   barrier 69 ± 1 kcal/mol   energy change -46 ± 1 kcal/mol
**COCCOC(N)=O**
  COCCOC(=N)O   barrier 53 ± 1 kcal/mol   energy change 20 ± 1 kcal/mol
  C=COC.NC(=O)O   barrier 54 ± 1 kcal/mol   energy change 10 ± 1 kcal/mol
  COCCO.N=C=O   barrier 55 ± 1 kcal/mol   energy change 22 ± 1 kcal/mol
  CO[C@H]1CO[C@]1(N)O   barrier 86 ± 1 kcal/mol   energy change 30 ± 1 kcal/mol
  COCC=O.NC=O   barrier 91 ± 1 kcal/mol   energy change 27 ± 1 kcal/mol
**CC(Cl)OC12CN1C2**
  C=NC(=C)OC(C)Cl   barrier 37 ± 1 kcal/mol   energy change -30 ± 1 kcal/mol
  C=COC12CN1C2.Cl   barrier 46 ± 1 kcal/mol   energy change 22 ± 1 kcal/mol
  CC(Cl)OCC1=NC1   barrier 72 ± 2 kcal/mol   energy change -8 ± 1 kcal/mol
  C[C@H](Cl)O[C@]1(C)C=N1   barrier 76 ± 2 kcal/mol   energy change -13 ± 1 kcal/mol
**CNCC(C)=N.FC1CNC1=S**
  CC(=N)C[NH+](C)C1([S-])NCC1F   barrier 12 ± 1 kcal/mol   energy change -1 ± 1 kcal/mol
**C=NC(S)CO.CC(=S)N1N=CO1**
  C=N[C@H](CO)S[C@](C)(S)N1N=CO1   barrier 27 ± 1 kcal/mol   energy change -15 ± 1 kcal/mol
  C=N[C@H](S)CO[C@H]1NN(C(C)=S)O1   barrier 44 ± 1 kcal/mol   energy change -9 ± 1 kcal/mol
**N/N=C(\O)S.NOC/C=N/O**
  NN[C@](O)(S)[C@H](CON)N=O   barrier 30 ± 1 kcal/mol   energy change 8 ± 1 kcal/mol
  NOCC(NO)N/N=C(\O)S   barrier 55 ± 1 kcal/mol   energy change -10 ± 1 kcal/mol
**CC1=C/C(=N/CS)N=CC1C**
  CC1=CC(NC[S-])=[N+]=CC1C   barrier 31 ± 1 kcal/mol   energy change 21 ± 1 kcal/mol
  C=NC1=N[C@H](S)[C@H](C)C(C)=C1   barrier 57 ± 1 kcal/mol   energy change 5 ± 1 kcal/mol
  C[C@H]1C=NC(N2CS2)=C[C@@H]1C   barrier 69 ± 1 kcal/mol   energy change 26 ± 1 kcal/mol
  CC1=CC(/N=C/S)=NCC1C   barrier 78 ± 1 kcal/mol   energy change -1 ± 1 kcal/mol
**OCC1(Cl)CC=CO1**
  Cl.OCc1ccco1   barrier 30 ± 1 kcal/mol   energy change 5 ± 1 kcal/mol
  OC1(CCl)CC=CO1   barrier 55 ± 1 kcal/mol   energy change -5 ± 1 kcal/mol
  Cl[C@]12CC[C@H](OC1)O2   barrier 60 ± 1 kcal/mol   energy change -4 ± 1 kcal/mol
  OC[C@H]1OC=C[C@H]1Cl   barrier 61 ± 1 kcal/mol   energy change 4 ± 1 kcal/mol
  O=CC/C=C(/Cl)CO   barrier 68 ± 1 kcal/mol   energy change 8 ± 1 kcal/mol
  O=CCC/C(Cl)=C/O   barrier 75 ± 1 kcal/mol   energy change 1 ± 1 kcal/mol
  Cl[C@]12CO[C@H](CO1)C2   barrier 77 ± 1 kcal/mol   energy change 5 ± 1 kcal/mol